Calculated reactions, lowest barriers found (gas phase, no zero-point energy; products apart)

Reactant: C=NSC1CC=C(N)OC1
Product: C=CC(N)=O.C=CSN=C
Barrier: 49 ± 1 kcal/mol
Reaction energy: 15 ± 1 kcal/mol

Reactant: C=NSC1CC=C(N)OC1
Product: CN=S.NC1=CCC=CO1
Barrier: 58 ± 1 kcal/mol
Reaction energy: 38 ± 2 kcal/mol

Reactant: C=NSC1CC=C(N)OC1
Product: C=NS.NC1=CC=CCO1
Barrier: 62 ± 1 kcal/mol
Reaction energy: 23 ± 1 kcal/mol

Reactant: C=NSC1CC=C(N)OC1
Product: C=NSC1CCC(=N)OC1
Barrier: 63 ± 1 kcal/mol
Reaction energy: -5 ± 1 kcal/mol

Reactant: C=NSC1CC=C(N)OC1
Product: C=NSC(CO)CC=C=N
Barrier: 64 ± 1 kcal/mol
Reaction energy: 25 ± 1 kcal/mol

Reactant: C=NSC1CC=C(N)OC1
Product: C=NSC(=C)CCC(N)=O
Barrier: 69 ± 1 kcal/mol
Reaction energy: -12 ± 1 kcal/mol